Isomers by computed energy, kJ/mol (electronic energies, gas phase; best shapes found; machine-learned potential)

| isomer | energy |
|---|---|
| NCC(=O)N(N)S | 0 |
| NCC(=O)N([NH3+])[S-] | 76 ± 2 |
| N/C=C(/O)N(N)S | 89 ± 2 |

| isomer | energy |
|---|---|
| C=C1CNCN1C | 0 |
| C=NC/C(C)=N/C | 35 ± 2 |
| C=NCC(=C)NC | 38 ± 2 |
| C=CN(C)CN=C | 65 ± 2 |
| CN1CN2CC12C | 147 ± 2 |

| isomer | energy |
|---|---|
| CCC1OCCC(F)=C1C | 0 |
| CC[C@H]1O[C@H](C)C(F)=C1C | 8 ± 3 |
| C=C/C(F)=C(/C)C(O)CC | 47 ± 3 |
| C/C=C\C(C)=C(\F)CCO | 64 ± 3 |

| isomer | energy |
|---|---|
| C=C1C[C@H](C)O[C@@H]1O | 0 |
| C=C/C=C(\C)C(O)O | 26 ± 1 |
| C=C(/C=C\C)C(O)O | 40 ± 1 |

| isomer | energy |
|---|---|
| C=NC(C)CCC=N | 0 |
| CC1CCC=NN1C | 0 |
| C/C=C\C/C=N\NC | 82 ± 2 |
| CC1CC[C]NN1C | 170 ± 2 |

| isomer | energy |
|---|---|
| CC1=C(C)C(=S)C1 | 0 |
| C=C1CC(S)=C1C | 37 ± 2 |
| C=C=C(C)C(C)=S | 43 ± 2 |
| C=C=C(C)C(=C)S | 71 ± 2 |
| CC1=CC(S)=C1C | 176 ± 2 |

| isomer | energy |
|---|---|
| C=C[C@]1(C)C(=C)N[SiH2]C[C@H]1F | 0 |
| C=CC(C)(C(=C)F)C(=C)N[SiH3] | 113 ± 3 |
| C=CC(C)(C(=C)F)/C(C)=N\[SiH3] | 125 ± 3 |

| isomer | energy |
|---|---|
| C=C1CN[C@H]([C@@H](C)F)C1 | 0 |
| C=C(C)C/N=C/C(C)F | 45 ± 3 |
| C=C(C)CN/C=C(\C)F | 68 ± 3 |

| isomer | energy |
|---|---|
| CC=C=CPC | 0 |
| CP1CC12CC2 | 0 |
| CPCC1=CC1 | 87 ± 2 |

| isomer | energy |
|---|---|
| C=C1OC(=C)C1=O | 0 |
| C=C=C1OCC1=O | 75 ± 1 |
| C=C1OC2=C1OC2 | 355 ± 1 |
| CC1=C2OC=C2O1 | 445 ± 2 |